Lowest calculated barriers found (gas phase, no zero-point energy; relative to separate molecules; from a machine-learned potential)

reaction, reaction energy, barrier (eV)
C#C/C(CC(C)S)=C(/C)Cl>>C[C@@H]1CC([C@H](C)Cl)=C=CS1,0.07 ± 0.03,2.26 ± 0.03
C#C/C(CC(C)S)=C(/C)Cl>>C#C[C@]1([C@@H](C)Cl)C[C@H](S)C1,0.24 ± 0.03,3.06 ± 0.09
C#CN1C=NN1.C1C2=C1P2>>[C-]1=CC23CC2(P3)[N+]12C=NN2,-1.83 ± 0.04,0.25 ± 0.03
C#CN1C=NN1.C1C2=C1P2>>C=C(N1C=NN1)P1C2=C1C2,-2.53 ± 0.03,0.70 ± 0.03